Easiest reactions found, calculated (electronic energies, gas phase; products apart; closed-shell steps only; machine-learned potential, ±0.4 kcal/mol)

# C=C(S)[C@@]1(C)CC[C@@H]1C
- CC(=S)[C@@]1(C)CC[C@@H]1C: activation energy 54.4 kcal/mol   reaction energy -4.6 kcal/mol
- C=C1S[C@@]1(C)[C@@H](C)CC: activation energy 62.7 kcal/mol   reaction energy -0.4 kcal/mol
- C#C[C@@]1(C)CC[C@@H]1C.S: activation energy 81.0 kcal/mol   reaction energy 34.2 kcal/mol

# CCC1CB1S
- C/C=C/CBS: activation energy 21.5 kcal/mol   reaction energy -12.4 kcal/mol
- CCCCB=S: activation energy 34.0 kcal/mol   reaction energy -32.9 kcal/mol
- CCC(C)B=S: activation energy 34.8 kcal/mol   reaction energy -32.2 kcal/mol
- C=C(BS)CC: activation energy 49.7 kcal/mol   reaction energy -14.6 kcal/mol
- CC/C=C/BS: activation energy 58.0 kcal/mol   reaction energy -16.4 kcal/mol

# C/C=C\COC(C)(CN)OC
- C=CC=C.COC(C)(O)CN: activation energy 65.4 kcal/mol   reaction energy 4.2 kcal/mol